Computed reactant, transition state and product (gas phase, no zero-point energy; machine-learned potential, ±0.6 kcal/mol)

C[C@H]1CN[C@H]([SiH3])C1=C=N → C[C@H]1CN[C@@H]2[SiH2][C@]12C=N

Reactant (Å):
C -0.42 1.86 1.68
C -0.69 0.57 0.92
C -1.64 0.73 -0.28
N -1.33 -0.35 -1.21
C 0.14 -0.46 -1.18
Si 0.75 -2.17 -1.66
C 0.53 -0.03 0.24
C 1.72 -0.11 0.77
N 2.81 -0.31 1.32
H 0.01 2.61 1.02
H -1.35 2.26 2.10
H 0.27 1.69 2.51
H -1.11 -0.17 1.60
H -1.44 1.68 -0.78
H -2.69 0.71 0.01
H -1.73 -1.21 -0.83
H 0.53 0.27 -1.90
H 2.20 -2.26 -1.42
H 0.04 -3.16 -0.82
H 0.47 -2.45 -3.08
H 3.48 0.44 1.21

Transition state (Å), 48.2 kcal/mol above it:
C -0.12 1.90 1.44
C -0.60 0.59 0.83
C -1.77 0.75 -0.16
N -1.61 -0.27 -1.22
C -0.16 -0.34 -1.43
Si 0.70 -1.95 -1.42
C 0.42 -0.08 -0.04
C 1.65 -0.58 0.33
N 2.28 -0.71 1.43
H 0.19 2.59 0.66
H -0.92 2.37 2.02
H 0.73 1.72 2.10
H -0.89 -0.09 1.64
H -1.71 1.73 -0.64
H -2.75 0.66 0.30
H -1.94 -1.16 -0.85
H 0.14 0.39 -2.18
H 2.11 -1.13 -0.70
H -0.02 -3.01 -0.70
H 1.53 -2.49 -2.52
H 3.29 -0.76 1.35

Product (Å), at 5.3 kcal/mol:
C -0.18 1.01 1.92
C -0.60 0.10 0.77
C -1.59 0.78 -0.18
N -1.58 0.03 -1.44
C -0.21 -0.44 -1.61
Si 0.32 -2.07 -0.93
C 0.51 -0.36 -0.21
C 1.87 0.19 -0.23
N 2.51 0.59 0.81
H 0.29 1.92 1.55
H -1.07 1.29 2.49
H 0.53 0.53 2.58
H -1.09 -0.77 1.20
H -1.24 1.80 -0.38
H -2.60 0.84 0.22
H -2.22 -0.75 -1.37
H 0.33 0.02 -2.43
H 2.33 0.21 -1.22
H -0.71 -2.93 -0.33
H 1.49 -2.76 -1.49
H 3.44 0.91 0.54

Bond lengths, start to saddle to product (Å; atoms in order): Si6–H18 1.47, 1.78, 3.05; Si6–C7 2.87, 2.34, 1.87; C8–H18 3.10, 1.25, 1.10